Easiest reactions found, calculated (electronic energies, gas phase; relative to separate molecules)

From C=C(O)C(C)=S.CC1SC1(Br)Br
* CC(=S)[C@@]1(O)CSC(Br)(Br)[C@@H]1C, activation energy 42 ± 2 kcal/mol, energy change -33 ± 1 kcal/mol